Computed reactions, easiest found (gas phase, no zero-point energy; products apart; closed-shell steps only; machine-learned potential)

reactant: C=C/C(C)=C(\C)CC
product: CCC1(C)CC=C1C
reaction energy: +6.5 ± 0.3 kcal/mol
barrier: 46.6 ± 0.3 kcal/mol

reactant: C=C/C(C)=C(\C)CC
product: C/C=C(/C)C1(C)CC1
reaction energy: +7.5 ± 0.3 kcal/mol
barrier: 75.0 ± 0.4 kcal/mol

reactant: C=C/C(C)=C(\C)CC
product: C=CC(C)C1(C)CC1
reaction energy: +9.8 ± 0.3 kcal/mol
barrier: 88.3 ± 2.0 kcal/mol

reactant: C=C/C(C)=C(\C)CC
product: C/C=C(C)\C(C)=C\C
reaction energy: -0.2 ± 0.3 kcal/mol
barrier: 89.5 ± 0.3 kcal/mol

---

reactant: C[C@@]1(O)C[C@H](O)C1
product: CC1=CC(O)C1.O
reaction energy: +17.9 ± 0.3 kcal/mol
barrier: 72.5 ± 0.3 kcal/mol

reactant: C[C@@]1(O)C[C@H](O)C1
product: CC1(O)C=CC1.O
reaction energy: +18.6 ± 0.3 kcal/mol
barrier: 73.6 ± 0.3 kcal/mol

reactant: C[C@@]1(O)C[C@H](O)C1
product: CC(=O)CC(C)O
reaction energy: -19.7 ± 0.3 kcal/mol
barrier: 74.6 ± 0.3 kcal/mol

reactant: C[C@@]1(O)C[C@H](O)C1
product: CC(C)(O)CC=O
reaction energy: -15.0 ± 0.3 kcal/mol
barrier: 77.6 ± 0.3 kcal/mol